Computed reactions, easiest found (gas phase, no zero-point energy; reactants and products apart; closed-shell steps only; from a machine-learned potential)

**CC1=C(NBO)C(N)NC1**
- CC1=C(NBO)C=NC1.N: barrier 59.0 ± 0.7 kcal/mol; ΔE +7.9 ± 0.7 kcal/mol
- Cc1c[nH]cc1NBO.N: barrier 69.5 ± 0.7 kcal/mol; ΔE -1.6 ± 0.7 kcal/mol
- C/C(=C\NBO)C/N=C\N: barrier 77.1 ± 0.7 kcal/mol; ΔE +8.9 ± 0.7 kcal/mol
- C[C@H]1CN2[C@H](N)[C@]12NBO: barrier 84.7 ± 0.7 kcal/mol; ΔE +34.4 ± 0.7 kcal/mol

**CC(F)OSOSC#CF**
- CC(OSF)S(=O)C#CF: barrier 49.4 ± 0.7 kcal/mol; ΔE +13.2 ± 0.7 kcal/mol

**C#CN/C=C\C.COOC1=CS1**
- C#CN[C@H]1[C@@H](C)[C@@H]1C(=S)OOC: barrier 5.6 ± 1.0 kcal/mol; ΔE -64.7 ± 0.8 kcal/mol

**CC1(C#N)NS1.N#C/N=C(\Cl)Br**
- C[C@]1(C2=N[C@](Cl)(Br)N=C=N2)NS1: barrier 32.0 ± 0.8 kcal/mol; ΔE +12.4 ± 0.9 kcal/mol
- CC1(C#N)SN1C(=N)/N=C(\Cl)Br: barrier 45.1 ± 0.8 kcal/mol; ΔE -14.4 ± 0.8 kcal/mol
- C[C@]1(C2=NN=C=N[C@@]2(Cl)Br)NS1: barrier 56.0 ± 0.8 kcal/mol; ΔE +41.0 ± 0.8 kcal/mol

**F/C=C\C1BC1.OC1=NC1**
- C=C/C([BH2-][N+]1=C(O)C1)=C\F: barrier 16.8 ± 0.8 kcal/mol; ΔE -45.0 ± 0.7 kcal/mol
- O=C1CN1[C@H](F)C[C@H]1BC1: barrier 31.1 ± 0.7 kcal/mol; ΔE -34.2 ± 0.7 kcal/mol
- OC1=CN1[C@H](F)C[C@@H]1BC1: barrier 45.7 ± 0.7 kcal/mol; ΔE +12.2 ± 0.7 kcal/mol

**CC(O)C1=C=C(F)ONC1**
- C=N.CC(O)C#CC(=O)F: barrier 8.2 ± 0.7 kcal/mol; ΔE -39.7 ± 0.7 kcal/mol

**CCC1=NCC1=N**
- C=NC(=C=N)CC: barrier 41.2 ± 0.5 kcal/mol; ΔE +9.7 ± 0.5 kcal/mol
- CC/C=N/CC#N: barrier 81.0 ± 0.5 kcal/mol; ΔE -18.1 ± 0.5 kcal/mol

**C/C=C(/C)C=N.C/N=C(\Cl)OCl**
- C=NC(Cl)(NC/C(C)=C\C)OCl: barrier 32.0 ± 0.9 kcal/mol; ΔE -8.6 ± 0.8 kcal/mol
- C=N[C@](Cl)(OCl)[C@H](N)/C(C)=C\C: barrier 35.9 ± 0.8 kcal/mol; ΔE -10.8 ± 0.8 kcal/mol
- C=N[C@](Cl)(OCl)[C@](C)(C=N)CC: barrier 40.3 ± 0.8 kcal/mol; ΔE -12.6 ± 0.8 kcal/mol
- C=C[C@](C)(C=N)N(C)[C@H](Cl)OCl: barrier 52.2 ± 0.8 kcal/mol; ΔE -3.2 ± 0.8 kcal/mol

**CO[C@H](F)S[C@@H]1CN1**
- [CH2-]/[NH+]=C/SC(F)OC: barrier 44.9 ± 0.6 kcal/mol; ΔE +16.7 ± 0.6 kcal/mol
- C1=NC1.COC(F)S: barrier 66.8 ± 0.6 kcal/mol; ΔE +31.4 ± 0.6 kcal/mol
- COC(F)NCC=S: barrier 72.4 ± 0.6 kcal/mol; ΔE -16.0 ± 0.6 kcal/mol

**C[C@H](CCl)[C@@](N)(Cl)OCS**
- CC(CCl)C(=N)OCS.Cl: barrier 15.4 ± 0.7 kcal/mol; ΔE +6.1 ± 0.7 kcal/mol
- C=S.C[C@H](CCl)[C@](N)(O)Cl: barrier 47.6 ± 0.7 kcal/mol; ΔE +16.2 ± 0.7 kcal/mol
- CC(CCl)C(=N)Cl.OCS: barrier 56.4 ± 0.7 kcal/mol; ΔE +12.9 ± 0.7 kcal/mol
- C=C(C)C(N)(Cl)OCS.Cl: barrier 64.5 ± 0.7 kcal/mol; ΔE +18.3 ± 0.7 kcal/mol
- C/C(CCl)=C(\N)OCS.Cl: barrier 73.1 ± 0.7 kcal/mol; ΔE +17.3 ± 0.7 kcal/mol

**C=CC(=C)C(C)(N)O**
- C=CC(=C)C(C)=O.N: barrier 39.1 ± 0.6 kcal/mol; ΔE +6.0 ± 0.6 kcal/mol
- C=CC(=C)C(C)=N.O: barrier 52.6 ± 0.6 kcal/mol; ΔE +10.0 ± 0.6 kcal/mol
- C=CC(=C)C(=C)N.O: barrier 56.6 ± 0.6 kcal/mol; ΔE +13.5 ± 0.6 kcal/mol
- C=C=CC.CC(N)=O: barrier 56.6 ± 0.6 kcal/mol; ΔE +9.6 ± 0.6 kcal/mol
- C=C1[C@H](C)O[C@@]1(C)N: barrier 70.2 ± 0.6 kcal/mol; ΔE +5.4 ± 0.6 kcal/mol
- C=CC=C.CC(N)=O: barrier 73.5 ± 0.6 kcal/mol; ΔE -3.2 ± 0.6 kcal/mol
- C.C=CC(=C)C(N)=O: barrier 75.4 ± 0.6 kcal/mol; ΔE -5.3 ± 0.6 kcal/mol

**C#CN(C)SCC**
- C=C=NC.CC=S: barrier 32.3 ± 0.6 kcal/mol; ΔE -4.2 ± 0.5 kcal/mol
- C#CNC.CC=S: barrier 59.9 ± 0.5 kcal/mol; ΔE +11.7 ± 0.5 kcal/mol